Lowest calculated barriers found (electronic energies, gas phase; products apart; ±0.4 kcal/mol)

Reactant: O/C=C\C(F)=S
Product: O=C/C=C(/F)S
Barrier: 9.5 kcal/mol
Reaction energy: 7.9 kcal/mol

Reactant: O/C=C\C(F)=S
Product: F.O=CC=C=S
Barrier: 25.9 kcal/mol
Reaction energy: 20.6 kcal/mol

Reactant: O/C=C\C(F)=S
Product: OC1C=C(F)S1
Barrier: 45.8 kcal/mol
Reaction energy: 22.5 kcal/mol

Reactant: O/C=C\C(F)=S
Product: F.OC=C=C=S
Barrier: 70.2 kcal/mol
Reaction energy: 35.8 kcal/mol

Reactant: O/C=C\C(F)=S
Product: OC=C=C(F)S
Barrier: 75.2 kcal/mol
Reaction energy: 38.1 kcal/mol